Computed reactions and their energies (electronic energies, gas phase; reactants and products apart; ±0.5 kcal/mol)

reactant: N=C=NCO.[SiH4]
product: N=CN([SiH3])CO
reaction energy: -43 kcal/mol

reactant: N=C=NCO.[SiH4]
product: OCN=C=N[SiH3].[H][H]
reaction energy: -12 kcal/mol

---

reactant: COCCN=C=N.[SiH4]
product: COCC/N=C/N[SiH3]
reaction energy: -42 kcal/mol